Computed reactions, easiest found (gas phase, electronic energies; relative to the pair in contact; products in contact; ±0.7 kcal/mol)

reactant: C#C/C=C\C#N.C=[N+]([O-])[O-]
product: C[N+](=O)[O-].[C-]#C/C=C\C#N
reaction energy: 2.6 kcal/mol
barrier: 13.4 kcal/mol

reactant: C#C/C=C\C#N.C=[N+]([O-])[O-]
product: C[N+](=O)[O-].[CH-]=C=C=CC#N
reaction energy: 11.7 kcal/mol
barrier: 16.0 kcal/mol